Loss of isocyanic acid, calculated (gas phase, no zero-point energy; products apart; closed-shell steps only; ±3 kJ/mol)

(reaction energy; kJ/mol)
NC(=O)CC(=O)CC=O | C=C(O)CC=O.N=C=O | 108
CC1=CC1OC=N | CC1C=C1.N=C=O | 2
CC(=O)/C(C)=C(/C=O)OC#N | CC(=O)C(C)=C=C=O.N=C=O | -15
NC(=O)CC(=O)CC1CO1 | CC(=O)CC1CO1.N=C=O | 66
NC(=O)CC(=O)Cc1ccc(N)cc1 | CC(=O)Cc1ccc(N)cc1.N=C=O | 70
NC(=O)CC(=O)COS(=O)(=O)O | CC(=O)COS(=O)(=O)O.N=C=O | 61